Calculated reactions and barriers (gas phase, no zero-point energy; products apart; machine-learned potential, ±0.5 kcal/mol)

C1=N[NH:3]CC[CH:2]1[Br:1] → C1=[CH:2]CC[N:3]=N1.[BrH:1] (loss of hydrogen bromide): broken Br1–C2, N3–H4; formed Br1–H4; Ea = 32.4 kcal/mol; energy change 27.9 kcal/mol